Lowest calculated barriers found (electronic energies, gas phase; relative to separate molecules; products apart, ions in contact; closed-shell steps only)

CCC(=N)S.COCCON
- CCC(N)(S)NOCCOC: activation energy 181 ± 3 kJ/mol   ΔE = -69 ± 3 kJ/mol  (addition)
- CCC(N)(S)COCCON: activation energy 270 ± 9 kJ/mol   ΔE = -74 ± 3 kJ/mol  (addition)

---

COC([O-])(CCN)CCC(C)=O
- C=C([O-])CCC(O)(CCN)OC: activation energy 52 ± 4 kJ/mol   ΔE = -14 ± 4 kJ/mol  ([1,6] hydrogen shift)
- COC(O)([CH-]CN)CCC(C)=O: activation energy 206 ± 4 kJ/mol   ΔE = +152 ± 4 kJ/mol  ([1,3] hydrogen shift)
- [CH2-]C(CCC(C)=O)(OC)OCN: activation energy 392 ± 4 kJ/mol   ΔE = +179 ± 4 kJ/mol  ([1,3] shift of a group)

---

CC[C@H](O)[C@@H]1OC=C=NC1=O
- CCC(O)C=C=O.N#CC=O: activation energy 127 ± 9 kJ/mol   ΔE = -84 ± 3 kJ/mol  (retro-[4+2] cycloaddition)
- C#CN=C=O.CCC(O)C=O: activation energy 138 ± 3 kJ/mol   ΔE = -47 ± 3 kJ/mol  (retro-[4+2] cycloaddition)
- CCC=O.OC1=COC=C=N1: activation energy 182 ± 3 kJ/mol   ΔE = +108 ± 3 kJ/mol
- CC[C@H](O)[C@@H]1O[C@@H]2[C]N2C1=O: activation energy 189 ± 3 kJ/mol   ΔE = +99 ± 3 kJ/mol  (ring closure (ring of 3))

---

C[C@H]1C[C@H](O)[C@](F)(Cl)C1
- C[C@@H]1C=C(F)[C@@H](O)C1.Cl: activation energy 246 ± 3 kJ/mol   ΔE = +87 ± 3 kJ/mol  (loss of hydrogen chloride)
- C[C@@H]1C=C(Cl)[C@@H](O)C1.F: activation energy 278 ± 3 kJ/mol   ΔE = +59 ± 3 kJ/mol  (loss of hydrogen fluoride)
- CC1CC(O)=C(Cl)C1.F: activation energy 290 ± 3 kJ/mol   ΔE = +36 ± 3 kJ/mol  (loss of hydrogen fluoride)
- C[C@H]1C=C[C@](F)(Cl)C1.O: activation energy 317 ± 3 kJ/mol   ΔE = +48 ± 3 kJ/mol  (loss of water)
- CC(C)CC(F)(Cl)C=O: activation energy 376 ± 3 kJ/mol   ΔE = +45 ± 3 kJ/mol
- C[C@@H](CC=O)C[C@@H](F)Cl: activation energy 382 ± 3 kJ/mol   ΔE = +37 ± 3 kJ/mol
- C=CC[C@@](F)(Cl)[C@H](C)O: activation energy 454 ± 3 kJ/mol   ΔE = +71 ± 3 kJ/mol

---

COC(C)([O-])Cc1ccccc1
- COC(C)=O.[CH2-]c1ccccc1: activation energy 69 ± 2 kJ/mol   ΔE = +50 ± 2 kJ/mol  (dissociation)
- COC(C)(O)[CH-]c1ccccc1: activation energy 164 ± 2 kJ/mol   ΔE = +60 ± 2 kJ/mol  ([1,3] hydrogen shift)
- [CH2-]C(O)(Cc1ccccc1)OC: activation energy 198 ± 2 kJ/mol   ΔE = +146 ± 2 kJ/mol  ([1,3] hydrogen shift)
- C=C(C)OC.[O-]c1ccccc1: activation energy 232 ± 2 kJ/mol   ΔE = +32 ± 2 kJ/mol
- COC(C)(O)Cc1c[c-]ccc1: activation energy 327 ± 2 kJ/mol   ΔE = +149 ± 2 kJ/mol  (hydrogen shift)

---

CC1=C=C[C@H](C)N[C@H]1F
- CC#C/C=C\C.N=CF: activation energy 154 ± 3 kJ/mol   ΔE = +1 ± 3 kJ/mol  (retro-[4+2] cycloaddition)
- CC1=C=CC(C)N=C1.F: activation energy 168 ± 3 kJ/mol   ΔE = +39 ± 3 kJ/mol  (loss of hydrogen fluoride)
- CC#CCC(C)/N=C/F: activation energy 215 ± 3 kJ/mol   ΔE = -68 ± 3 kJ/mol
- C[C@]12C=C[C@H](C1)N[C@H]2F: activation energy 366 ± 3 kJ/mol   ΔE = -173 ± 3 kJ/mol
- C.CC1=C=CC=NC1F: activation energy 412 ± 3 kJ/mol   ΔE = +83 ± 3 kJ/mol  (loss of methane)

---

CC(C)C(C)N(N)CN
- CC=C(C)C.NCNN: activation energy 320 ± 3 kJ/mol   ΔE = +75 ± 3 kJ/mol
- C/C(=N\CN)C(C)C.N: activation energy 328 ± 3 kJ/mol   ΔE = -60 ± 3 kJ/mol  (loss of ammonia)

---

F[B-](F)(F)[OH+]CCC1C=CCC1
- F.FB(F)OCCC1C=CCC1: activation energy 124 ± 4 kJ/mol   ΔE = +64 ± 4 kJ/mol  (loss of hydrogen fluoride)

---

C=C(C)C(=C)OF
- C=C(C)C1(F)CO1: activation energy 85 ± 9 kJ/mol   ΔE = -278 ± 2 kJ/mol
- CC1=C(OF)CC1: activation energy 171 ± 2 kJ/mol   ΔE = +25 ± 2 kJ/mol  (ring closure (ring of 4))

---

C#CCC([O-])(CP(C)C)OC
- COC1(CP(C)C)C[C-]=CO1: activation energy 95 ± 3 kJ/mol   ΔE = +55 ± 3 kJ/mol  (ring closure (ring of 5))
- C#CCC(O)(CP([CH2-])C)OC: activation energy 99 ± 3 kJ/mol   ΔE = +98 ± 3 kJ/mol  ([1,5] hydrogen shift)
- [CH-]=C=CC(O)(CP(C)C)OC: activation energy 164 ± 3 kJ/mol   ΔE = +56 ± 3 kJ/mol  ([1,3] hydrogen shift)

---

CCN(C)Cl
- C=NCC.Cl: activation energy 221 ± 8 kJ/mol   ΔE = -36 ± 1 kJ/mol  (loss of hydrogen chloride)
- C/C=N/C.Cl: activation energy 225 ± 8 kJ/mol   ΔE = -53 ± 2 kJ/mol  (loss of hydrogen chloride)
- C/C=N\C.Cl: activation energy 233 ± 8 kJ/mol   ΔE = -38 ± 1 kJ/mol  (loss of hydrogen chloride)
- CN(C)CCl: activation energy 288 ± 2 kJ/mol   ΔE = -90 ± 1 kJ/mol

---

C=C1OC2=NC1CC2
- N#CCCC1CC1=O: activation energy 60 ± 2 kJ/mol   ΔE = -248 ± 2 kJ/mol
- C=C1OC(=C)N2CC12: activation energy 106 ± 9 kJ/mol   ΔE = -202 ± 2 kJ/mol  ([1,3] shift of a group)
- C=C1C2CCC(=O)N12: activation energy 120 ± 2 kJ/mol   ΔE = -248 ± 2 kJ/mol  ([1,3] shift of a group)
- C=C1OC2=CCC1N2: activation energy 207 ± 9 kJ/mol   ΔE = +7 ± 2 kJ/mol  ([1,3] hydrogen shift)